Computed reactions and their energies (gas phase, no zero-point energy; reactants and products apart; closed-shell steps only; from a machine-learned potential)

reactant: N=C=C(Cl)CO
product: C=C(Cl)C#N.O
reaction energy: -13.9 ± 0.4 kcal/mol

reactant: N=C=C(Cl)CO
product: C=O.NC#CCl
reaction energy: 36.2 ± 0.4 kcal/mol

reactant: N=C=C(Cl)CO
product: OCC1(Cl)C=N1
reaction energy: 10.1 ± 0.4 kcal/mol

reactant: N=C=C(Cl)CO
product: N#C/C(Cl)=C/O.[H][H]
reaction energy: 2.8 ± 0.4 kcal/mol

reactant: N=C=C(Cl)CO
product: N=C1OCC1Cl
reaction energy: -13.8 ± 0.4 kcal/mol

* * *

reactant: CCO/C(CC)=C(/C)NC
product: C=C.CCC(=O)C(C)NC
reaction energy: 7.6 ± 0.7 kcal/mol

* * *

reactant: CC1=COC(C)(N=O)O1
product: CC1=NOC(C)(C=O)O1
reaction energy: -29.3 ± 0.6 kcal/mol

reactant: CC1=COC(C)(N=O)O1
product: CC(=O)C1ON=C(C)O1
reaction energy: -30.2 ± 0.6 kcal/mol

reactant: CC1=COC(C)(N=O)O1
product: CC(=[N+]=O)O/C=C(/C)[O-]
reaction energy: 33.9 ± 2.1 kcal/mol

reactant: CC1=COC(C)(N=O)O1
product: C[C@]12O[C@H](N=O)[C@@]1(C)O2
reaction energy: 28.3 ± 0.6 kcal/mol

* * *

reactant: C/C(C=N)=C(/S)CCNO
product: C/C(=C/N)C(=S)CCNO
reaction energy: -9.7 ± 0.7 kcal/mol

reactant: C/C(C=N)=C(/S)CCNO
product: C/C(C=N)=C(/S)CC=N.O
reaction energy: -23.7 ± 0.7 kcal/mol

* * *

reactant: C#CC1=CCC1OC
product: C#C/C(C=C)=C\OC
reaction energy: -10.5 ± 0.3 kcal/mol

reactant: C#CC1=CCC1OC
product: C#CC1=CCC1.C=O
reaction energy: 11.1 ± 0.3 kcal/mol

reactant: C#CC1=CCC1OC
product: C#C[C@]12C[C@H]1[C@@H]2OC
reaction energy: 19.4 ± 0.3 kcal/mol

* * *

reactant: C=C1SCNOC1(C)N
product: C=NOC(C)(N)C(C)=S
reaction energy: 4.3 ± 0.7 kcal/mol

reactant: C=C1SCNOC1(C)N
product: C=C(SC=N)C(C)(N)O
reaction energy: -28.6 ± 0.6 kcal/mol

reactant: C=C1SCNOC1(C)N
product: C=C1ONCSC1=C.N
reaction energy: 23.1 ± 0.6 kcal/mol

* * *

reactant: COCC(=O)C(=O)COC=N
product: COCC1(O)O/C1=C/OC=N
reaction energy: 31.2 ± 0.8 kcal/mol

reactant: COCC(=O)C(=O)COC=N
product: COC/C([O-])=C(\O)COC#[NH+]
reaction energy: 62.5 ± 2.1 kcal/mol

reactant: COCC(=O)C(=O)COC=N
product: C#N.COCC(=O)C(=O)CO
reaction energy: 8.8 ± 0.8 kcal/mol

reactant: COCC(=O)C(=O)COC=N
product: COCC(=O)/C(O)=C\OC=N
reaction energy: 3.0 ± 0.8 kcal/mol

reactant: COCC(=O)C(=O)COC=N
product: COC/C(O)=C1\COC(=N)O1
reaction energy: -5.3 ± 0.8 kcal/mol

* * *

reactant: CC(C)=C=NN.O=C=C=NO
product: CC(C)=C(N=[NH2+])C([O-])=C=NO
reaction energy: -7.3 ± 0.8 kcal/mol

reactant: CC(C)=C=NN.O=C=C=NO
product: CC1(C)/C(=N/N)C([O-])=C=[N+]1O
reaction energy: -49.1 ± 0.8 kcal/mol

reactant: CC(C)=C=NN.O=C=C=NO
product: CC(C)=C=NNC(O)=C=NO
reaction energy: -17.4 ± 0.8 kcal/mol

* * *

reactant: C[C@H]1N[C@@H]1OC(N)=O
product: C[C@H]1N[C@@H]1O.N=C=O
reaction energy: 20.9 ± 0.6 kcal/mol

* * *

reactant: CCO[SiH]1CNC1
product: C=NC[SiH-][OH+]CC
reaction energy: 49.2 ± 0.5 kcal/mol

reactant: CCO[SiH]1CNC1
product: CCO[Si-]1C[NH2+]C1
reaction energy: 34.0 ± 0.6 kcal/mol

reactant: CCO[SiH]1CNC1
product: C=C.O[SiH]1CNC1
reaction energy: 15.8 ± 0.5 kcal/mol

reactant: CCO[SiH]1CNC1
product: C1NC[SiH2]1.CC=O
reaction energy: 45.4 ± 0.5 kcal/mol

* * *

reactant: CCCCN(C)C=S
product: CCCC/N=C/SC
reaction energy: 6.7 ± 0.6 kcal/mol

reactant: CCCCN(C)C=S
product: C[C@H]1CCN(C)[C@H]1S
reaction energy: 4.1 ± 0.6 kcal/mol

reactant: CCCCN(C)C=S
product: C=S.CCC/C=N\C
reaction energy: 40.9 ± 0.6 kcal/mol

reactant: CCCCN(C)C=S
product: C=CCC.CNC=S
reaction energy: 21.3 ± 0.6 kcal/mol

reactant: CCCCN(C)C=S
product: C=NC.CCCC=S
reaction energy: 36.6 ± 0.6 kcal/mol

* * *

reactant: O=CC1(O)CCC1
product: O=C1CCC1.[C-]#[O+].[H][H]
reaction energy: 25.3 ± 0.3 kcal/mol

reactant: O=CC1(O)CCC1
product: O.O=CC1=CCC1
reaction energy: 18.9 ± 0.3 kcal/mol

reactant: O=CC1(O)CCC1
product: CCCC(=O)C=O
reaction energy: -10.1 ± 0.3 kcal/mol

reactant: O=CC1(O)CCC1
product: O.O=C=C1CCC1
reaction energy: 21.9 ± 0.3 kcal/mol

reactant: O=CC1(O)CCC1
product: O=CC1(CO)CC1
reaction energy: 3.0 ± 0.3 kcal/mol